Calculated reactions and barriers (gas phase, electronic energies; relative to separate molecules; products apart, ions in contact; from a machine-learned potential)

CC1=N[C@H](N)CCN1[C@H:1]([OH:2])[Cl:3] → CC1=NC(N)CCN1[CH:1]=[O:2].[ClH:3] (loss of hydrogen chloride): broken C1-Cl3, O2-H4; formed Cl3-H4; barrier 9 ± 1 kcal/mol, reaction energy -3 ± 1 kcal/mol

CC1=N[C@H:1](N)[CH2:2][CH2:3][N:4]1[C@H](O)Cl → CC(/N=[CH:1]/N)=[N:4]\C(O)Cl.[CH2:2]=[CH2:3] (retro-[4+2] cycloaddition): broken C1-C2, C3-N4; barrier 56 ± 1 kcal/mol, reaction energy 30 ± 1 kcal/mol

N[C@@H]1CCN([C@H](O)Cl)C([CH3:1])=[N:2]1 → N[C@@H]1CCN([C@H](O)Cl)C(=[CH2:1])[NH:2]1 ([1,3] hydrogen shift): broken C1-H3; formed N2-H3; barrier 67 ± 1 kcal/mol, reaction energy 14 ± 1 kcal/mol

O[C@H](Cl)N1CC[C@@H:2]([NH2:3])N=C1[CH3:1] → OC(Cl)N1CC[CH:2]=NC1=[CH2:1].[NH3:3] (loss of ammonia): broken C1-H4, C2-N3; formed N3-H4; barrier 73 ± 1 kcal/mol, reaction energy 23 ± 1 kcal/mol

CC1=[N:1][C@H](N)[CH2:2][CH2:3][N:4]1[C@H](O)Cl → C/C([NH:1][C@H](N)[CH:2]=[CH2:3])=[N:4]\[C@H](O)Cl (rearrangement): broken C2-H5, C3-N4; formed N1-H5; barrier 87 ± 1 kcal/mol, reaction energy 15 ± 1 kcal/mol

CC1=N[C@H:1]([NH2:2])[CH2:3]CN1[C@H](O)Cl → C/C(=N/[CH:1]=[NH:2])N(C[CH3:3])C(O)Cl (rearrangement): broken C1-C3, N2-H4; formed C3-H4; barrier 101 ± 1 kcal/mol, reaction energy 19 ± 1 kcal/mol

C[P:2](C)[CH:1]([O-])[O:3][OH:4] → C[P:2](C)[O-:3].O=[CH:1][OH:4] (loss of formic acid): broken C1-P2, C1-O3, O3-O4; formed C1-O4, P2-O3; barrier 12 ± 1 kcal/mol, reaction energy -84 ± 1 kcal/mol

C[P:2](C)[CH:1]([O-])OO → C[P-:2]C.O=[CH:1]OO (dissociation): broken C1-P2; barrier 12 ± 1 kcal/mol, reaction energy 9 ± 1 kcal/mol

CC(=O)OC1=[NH+:1]C=CC1C(C)=[O:2] → CC(=O)OC1=[N:1]C=CC1C(C)=[OH+:2] ([1,5] hydrogen shift): broken N1-H3; formed H3-O2; barrier 49 ± 1 kcal/mol, reaction energy 22 ± 1 kcal/mol

CC(=O)OC1=[NH+]C=[CH:1]C1C(=O)[CH3:2] → CC(=O)/[O+]=C1/[NH+]=C[CH2:1]C1C([O-])=[CH2:2] ([1,4] hydrogen shift): broken C2-H3; formed C1-H3; barrier 74 ± 2 kcal/mol, reaction energy 59 ± 2 kcal/mol

CO[C:1](C(C)=O)([OH:2])[Cl:3] → CO[C:1](C(C)=O)=[O:2].[ClH:3] (loss of hydrogen chloride): broken C1-Cl3, O2-H4; formed Cl3-H4; barrier 21 ± 1 kcal/mol, reaction energy 1 ± 1 kcal/mol

CC(=O)[C:2](Cl)([O:1]C)[OH:3] → CC(=O)[C:2](Cl)=[O:3].C[OH:1] (loss of methanol): broken O1-C2, O3-H4; formed O1-H4; barrier 48 ± 1 kcal/mol, reaction energy 15 ± 1 kcal/mol

CC([C:3](O)(Cl)[O:2][CH3:1])=[O:4] → C/C(=[C:3](/O)Cl)[OH:4].[CH2:1]=[O:2] (loss of formaldehyde): broken C1-H5, O2-C3; formed O4-H5; barrier 68 ± 1 kcal/mol, reaction energy 32 ± 1 kcal/mol

COC(O)(Cl)C([CH3:1])=[O:2] → COC(O)(Cl)C(=[CH2:1])[OH:2] ([1,3] hydrogen shift): broken C1-H3; formed O2-H3; barrier 75 ± 1 kcal/mol, reaction energy 15 ± 1 kcal/mol

C1O[C:3](=[O:2])NS1.CCP(O)C[SH:1] → CCP(O)C[S:1][C:3]1([OH:2])NSCO1 (addition): broken S1-H4; formed S1-C3, H4-O2; barrier 30 ± 1 kcal/mol, reaction energy 2 ± 1 kcal/mol

CCP(CS)[OH:1].O=[C:2]1OCS[NH:3]1 → CCP(CS)[O:1][C:2](=O)OCS[NH2:3] (two become one): broken O1-H4, C2-N3; formed O1-C2, H4-N3; barrier 43 ± 1 kcal/mol, reaction energy -11 ± 1 kcal/mol

CCP(CS)[OH:1].O=[C:2]1NSC[O:3]1 → CCP(CS)[O:1][C:2](=O)NSC[OH:3] (two become one): broken O1-H4, C2-O3; formed O1-C2, H4-O3; barrier 44 ± 1 kcal/mol, reaction energy -16 ± 1 kcal/mol

O=C(CO[NH2:1])[C:2](=O)[Cl:3] → O=C1CO[NH:1][C:2]1=O.[ClH:3] (loss of hydrogen chloride): broken N1-H4, C2-Cl3; formed N1-C2, Cl3-H4; barrier 15 ± 1 kcal/mol, reaction energy 1 ± 1 kcal/mol

NOC[C:1](=O)[C:2](=O)[Cl:3] → NOC[C:1](=O)[Cl:3].[O+]#[C-:2] (loss of carbon monoxide): broken C1-C2, C2-Cl3; formed C1-Cl3; barrier 31 ± 1 kcal/mol, reaction energy -2 ± 1 kcal/mol

O=C(Cl)C([CH2:3][O:2][NH2:1])=[O:4] → O=C(Cl)C(=[CH2:3])[OH:4].[NH:1]=[O:2] (fragmentation): broken N1-H5, O2-C3; formed O4-H5; barrier 47 ± 1 kcal/mol, reaction energy 23 ± 1 kcal/mol

O=C(Cl)C(=O)[CH2:3][O:2][NH2:1] → O=C(Cl)C(=O)[CH:3]=[O:2].[NH3:1] (loss of ammonia): broken N1-O2, C3-H4; formed N1-H4; barrier 49 ± 1 kcal/mol, reaction energy -25 ± 1 kcal/mol

O=C(Cl)[C:2](CO[NH2:1])=[O:3] → O=C(Cl)[C:2]1([OH:3])CO[NH:1]1 (rearrangement): broken N1-H4; formed N1-C2, O3-H4; barrier 50 ± 1 kcal/mol, reaction energy 8 ± 1 kcal/mol

NO[CH2:1]C(C(=O)Cl)=[O:2] → NO/[CH:1]=C(\C(=O)Cl)[OH:2] ([1,3] hydrogen shift): broken C1-H3; formed O2-H3; barrier 71 ± 1 kcal/mol, reaction energy 4 ± 1 kcal/mol